Calculated reaction energies (gas phase, no zero-point energy; reactants and products apart; from a machine-learned potential, ±0.6 kcal/mol)

COC(F)(CCF)OC
1. COC(=CCF)OC.F; reaction energy 23.6 kcal/mol
2. C=CC(F)(OC)OC.F; reaction energy 14.9 kcal/mol
3. COC.O=C(F)CCF; reaction energy 6.8 kcal/mol
4. CF.COC(=O)CCF; reaction energy 0.1 kcal/mol
5. CO.CO/C(F)=C\CF; reaction energy 31.7 kcal/mol
6. COC1(F)CCCO1.F; reaction energy -7.6 kcal/mol

BC(O)/C=C/C.ClC12OP1CP2
1. C/C=C/C(O)BPCPC(=O)Cl; reaction energy -38.8 kcal/mol